Calculated reaction energies (gas phase, electronic energies; closed-shell steps only; machine-learned potential, ±2 kJ/mol)

reaction, reaction energy (kJ/mol)
PCc1ccccc1 -> C1=CC2(C=CC1)CP2 | +123
PCc1ccccc1 -> C1=CCC2(C=C1)CP2 | +122
PCc1ccccc1 -> PCC1=C=CC=CC1 | +316